Calculated reaction energies (gas phase, no zero-point energy; relative to separate molecules; products apart, ions in contact; closed-shell steps only; from a machine-learned potential)

reaction, reaction energy (kcal/mol)
C/N=C(/CCN)c1ccc(N)cc1>>C/N=C(/CCN)C1=CCC(=N)C=C1,28.2 ± 0.9
C/N=C1\ONS1.CC(=C=O)CF>>C=NC1(O/C=C(/C)CF)ONS1,-1.8 ± 0.8
C/N=C1\ONS1.CC(=C=O)CF>>C=N[C@@]1([C@](C)(C=O)CF)ONS1,-11.0 ± 0.8
CC[C@@H]1O[C@@H]2O[C@@]21O>>CC[C@@H]1O[C@@]1(O)C=O,-25.1 ± 0.3
CC[C@@H]1O[C@@H]2O[C@@]21O>>CC[C@@H]1O[C@]1(O)C=O,-23.9 ± 0.3
CC[C@@H]1O[C@@H]2O[C@@]21O>>CCC(O)C(=O)C=O,-38.2 ± 0.3
CC[C@@H]1O[C@@H]2O[C@@]21O>>CCC1OCOC1=O,-53.3 ± 0.3
CNC/N=C/Br.CON1C(C=N)=NN1C>>CN/C=N/[C@@H](Br)[C@@H](N)C1=NN(C)N1OC,-34.1 ± 1.1
CNC/N=C/Br.CON1C(C=N)=NN1C>>CON1N(C)NC1(C=N)N(C)C/N=C/Br,-10.6 ± 1.1
C/C=N/CSN.CC1(Cl)CNO1>>C/C=N/C[S+](N)NCC(C)=O.[Cl-],-50.6 ± 0.8
CNC1CCC(N)=NC1>>CNC1CCC(=N)NC1,2.2 ± 0.6
CNC1CCC(N)=NC1>>CNC1CC=C([NH3+])[N-]C1,54.0 ± 0.6
CNC1CCC(N)=NC1>>CCC(CN=C=N)NC,20.6 ± 0.6
CNC1CCC(N)=NC1>>CC/C(N)=N\C/C=N/C,13.7 ± 0.6
C=NC(F)(/N=C\C)ON>>C=C/N=C(\N=C)ON.F,10.2 ± 0.6
C=NC(F)(/N=C\C)ON>>C#N.CC/N=C(\F)ON,0.8 ± 0.6
C=NC(F)(/N=C\C)ON>>C/C=N\C(F)=N\C.N=O,24.8 ± 2.1
C=NC(F)(/N=C\C)ON>>C=C/N=C(\F)N=C.NO,18.4 ± 0.6
C/N=C(/C)SC>>C=C=NC.CS,34.9 ± 0.4
C/N=C(/C)SC>>C=C(NC)SC,7.0 ± 0.4
C/N=C(/C)SC>>C.C=NC(C)=S,16.5 ± 0.4
C/N=C(/C)SC>>C/C=N/C.C=S,30.9 ± 0.4
C/N=C(/C)SC>>C=NC(=C)SC.[H][H],41.9 ± 0.4
C/C=C(\N)C#COC>>C=CC(N)=C=COC,-8.2 ± 0.6
C/C=C(\N)C#COC>>C=[O+]/[C-]=C/C(N)=C/C,39.4 ± 0.6
C/C=C(\N)C#COC>>CCC(N)=C=C1CO1,5.4 ± 0.6
CB1CC1C=O.NC1=CCNN1>>CB1C[C@@H]1[C@H](O)[C@H]1CNNC1=N,-19.7 ± 0.8
CCN[SiH](N)C(=O)NOCC>>CCN[SiH](N)N=C=O.CCO,-60.2 ± 0.8
CCN[SiH](N)C(=O)NOCC>>CC=O.CCN[SiH](N)C(=N)O,-22.0 ± 0.8
CCN[SiH](N)C(=O)NOCC>>C=C.CCONC(=O)[SiH](N)N,18.0 ± 0.8
CCN[SiH](N)C(=O)NOCC>>CC/N=[SiH]\N.CCONC=O,48.4 ± 0.8
FCC1CCNC1>>C=C1CCNC1.F,12.8 ± 0.5
FCC1CCNC1>>FC[C-]1CC[NH2+]C1,61.9 ± 0.5
FCC1CCNC1>>FCC1[CH-]C[NH2+]C1,67.6 ± 0.5
FCC1CCNC1>>FC1CCCNC1,-7.1 ± 0.5
FCC1CCNC1>>CC1CC=NC1.F,1.2 ± 0.5
FCC1CCNC1>>C=NCCCCF,12.5 ± 0.5
FCC1CCNC1>>C=NCC(C)CF,10.8 ± 0.5